Loss of isocyanic acid: 6 computed examples (gas phase, electronic energies; products apart; closed-shell steps only)

barrier, reaction energy in kcal/mol
COC(OBr)OOC#N>>COC(=O)OBr.N=C=O  13.7 ± 2.1  -104.2 ± 0.6
CCCNC(C)(C)N=C=O>>CCCN=C(C)C.N=C=O  27.4 ± 0.7  14.0 ± 0.7
O=C=NC1C=C1P>>N=C=O.P=C1C=C1  46.1 ± 0.5  18.1 ± 0.5
C/C=C\OC(N)=O>>C/C=C\O.N=C=O  56.0 ± 0.5  21.2 ± 0.5
O=C=NC(O)N=O>>N=C=O.O=CN=O  59.3 ± 0.5  14.2 ± 2.1
C[C@H]1CC[C@@H]1N=C=O>>CC1C=CC1.N=C=O  75.4 ± 0.6  24.8 ± 0.6